Computed reactions, easiest found (gas phase, no zero-point energy; reactants and products apart; closed-shell steps only; from a machine-learned potential)

reaction, barrier, reaction energy (kJ/mol)
O=C1[SiH2]CS1>>C1[SiH2]S1.[C-]#[O+]  114 ± 1  16 ± 1
O=C1[SiH2]CS1>>O=C=[SiH]CS  213 ± 1  106 ± 2
O=C1[SiH2]CS1>>C=S.O=C=[SiH2]  233 ± 1  234 ± 1
O=C1[SiH2]CS1>>O=C[SiH2]C=S  302 ± 2  123 ± 2
CC1=COC(=O)CON1>>C/C(C=O)=[NH+]/C(=O)C[O-]  119 ± 3  66 ± 3
CC1=COC(=O)CON1>>CC(=N)COC(=O)C=O  133 ± 3  -165 ± 3
CC1=COC(=O)CON1>>CC(=N)C1OCC(=O)O1  136 ± 9  -196 ± 3
CC1=COC(=O)CON1>>C/C(C=O)=N/OCC=O  251 ± 3  19 ± 3
CC1=COC(=O)CON1>>Cc1coc(O)co[nH]1  285 ± 3  88 ± 3
CC(P)Br.O=C1C=COC1>>C[C@H](Br)P[C@H]1COCC1=O  294 ± 3  -71 ± 3
CC(P)Br.O=C1C=COC1>>CC(Br)P/C=C\OCC=O  323 ± 3  20 ± 3
CSC#CN1NCS1>>C[S+]=C=C=NNC[S-]  65 ± 9  -6 ± 2
CSC#CN1NCS1>>CSC#C/N=S1/CN1  94 ± 9  -18 ± 2
CSC#CN1NCS1>>C=[NH+]N([S-])C#CSC  128 ± 3  39 ± 2
CNCC(=S)C(F)P(C)O>>C=PO.CNC/C(S)=C\F  136 ± 3  143 ± 3
CNCC(=S)C(F)P(C)O>>CNC[C@]1(S)OP(C)[C@@H]1F  211 ± 3  63 ± 3
CNCC(=S)C(F)P(C)O>>C=C(S)C(F)P(C)O.C=N  212 ± 3  103 ± 3
CNCC(=S)C(F)P(C)O>>CNC/C(S)=C(\F)P(C)O  237 ± 3  31 ± 3
CNCC(=S)C(F)P(C)O>>CN/C=C(/S)C(F)P(C)O  266 ± 3  8 ± 3
C=C(NCO)/C(N)=N/C>>C/N=C(\N)C(C)=N.C=O  150 ± 3  55 ± 3
C=C(NCO)/C(N)=N/C>>C=C(N)/C(N)=N/C.C=O  195 ± 3  76 ± 3
C=C(NCO)/C(N)=N/C>>C=NC(=C)/C(N)=N/C.O  230 ± 3  72 ± 3
C=C(NCO)/C(N)=N/C>>C/N=C(\N)C1COCN1  355 ± 3  -4 ± 3
C=C(NCO)/C(N)=N/C>>C/N=C(\N)C1CN1CO  368 ± 3  71 ± 3
CC(Br)=C=O.N=CCC(O)F>>C[C@H](Br)C(=O)O[C@H](F)CC=N  162 ± 3  -164 ± 3
CC(Br)=C=O.N=CCC(O)F>>C[C@H](Br)C(=O)N/C=C/[C@@H](O)F  173 ± 3  -188 ± 3
CC(Br)=C=O.N=CCC(O)F>>C[C@H](Br)O[C@@H](F)CC=N.[C-]#[O+]  245 ± 3  -103 ± 3
CC1=CC(N)CC1>>CC1=CCC=C1.N  242 ± 2  47 ± 2
CC1=CC(N)CC1>>CC1=CC=CC1.N  294 ± 2  47 ± 2
CC1=CC(N)CC1>>C[C@H]1CC[C@@H]2N[C@H]12  334 ± 2  48 ± 2
CC1=CC(N)CC1>>CC1(/C=C\N)CC1  345 ± 9  86 ± 2
CC1=CC(N)CC1>>C=C(C)CCC=N  421 ± 2  58 ± 2
C#C/C(O)=C(/C#CC)CC>>C#CC(=O)C(=C=CC)CC  173 ± 2  -14 ± 2
C#C/C(O)=C(/C#CC)CC>>C=C(C#CC)C(O)=C=CC  340 ± 2  14 ± 2
C/C=C(\O)CSC(C)N>>CCC(=O)CSC(C)N  282 ± 3  -29 ± 3
C/C=C(\O)CSC(C)N>>CC=C=O.CSC(C)N  404 ± 3  96 ± 3
C=C(C)C(CO)=C(N)N>>C=C(C)C(=C)C(=N)N.O  135 ± 3  17 ± 3
C=C(C)C(CO)=C(N)N>>C=C(C)/C(CO)=C(/[NH-])[NH3+]  233 ± 3  163 ± 3
CN/C(C(=O)F)=C(/C)[SiH2]C>>C=C([SiH2]C)/C(NC)=C(\O)F  190 ± 3  98 ± 3
CN/C(C(=O)F)=C(/C)[SiH2]C>>C=C([SiH2]C)C(=C=O)NC.F  258 ± 3  141 ± 3
CN/C(C(=O)F)=C(/C)[SiH2]C>>C[SiH2]/C(C)=C1\N(C)C1(O)F  268 ± 3  155 ± 3
CN/C(C(=O)F)=C(/C)[SiH2]C>>CN/C(F)=C(/C)[SiH2]C.[C-]#[O+]  279 ± 3  47 ± 3
CN/C(C(=O)F)=C(/C)[SiH2]C>>CNC(/C(C)=[SiH]\C)=C(\O)F  345 ± 3  156 ± 3